Calculated reactions, lowest barriers found (electronic energies, gas phase; reactants and products apart; closed-shell steps only)

**C=C(Cl)[C@H]1CCC[C@]1(C)[SiH3]**

| product | barrier (kcal/mol) | reaction energy (kcal/mol) | kind |
|---|---|---|---|
| C=C([SiH3])CCC/C=C(/C)Cl | 49.5 ± 0.7 | 11.2 ± 0.7 |  |
| C=C=C1CCCC1(C)[SiH3].Cl | 66.7 ± 0.7 | 25.6 ± 0.7 | loss of hydrogen chloride |
| C#C[C@H]1CCC[C@]1(C)[SiH3].Cl | 66.9 ± 0.7 | 30.1 ± 0.7 | loss of hydrogen chloride |
| C=CCl.CC1([SiH3])C=CCC1 | 107.2 ± 0.7 | 23.6 ± 0.7 |  |


**C=C(N)/C(O)=N/C**

| product | barrier (kcal/mol) | reaction energy (kcal/mol) | kind |
|---|---|---|---|
| C/N=C(\[O-])C(C)=[NH2+] | 33.0 ± 0.5 | 8.5 ± 0.5 | [1,4] hydrogen shift |
| CNC1(O)CC1=N | 53.1 ± 0.5 | 38.3 ± 0.5 |  |
| C/N=C(\O)C(C)=N | 69.2 ± 0.5 | -1.1 ± 0.5 | [1,3] hydrogen shift |


**CC1O/C1=C(\[SiH3])Cl**

| product | barrier (kcal/mol) | reaction energy (kcal/mol) | kind |
|---|---|---|---|
| C[C@H]1C(=O)[C@@]1([SiH3])Cl | 27.0 ± 2.1 | -5.5 ± 0.5 | [1,3] shift of a group |
| CC(C#CCl)O[SiH3] | 50.0 ± 0.5 | -16.2 ± 0.5 |  |
| CC(=O)/C=C(\[SiH3])Cl | 67.8 ± 2.1 | -33.6 ± 0.5 |  |
| CC1OC([SiH3])=C1Cl | 73.6 ± 0.5 | -3.4 ± 0.5 |  |


**C=CC(=C)C(=C)[SiH3]**

| product | barrier (kcal/mol) | reaction energy (kcal/mol) | kind |
|---|---|---|---|
| C=C([SiH3])C1=CCC1 | 41.6 ± 0.5 | 5.2 ± 0.5 | ring closure (ring of 4) |
| C=CC1(C)[SiH2]C1=C | 52.7 ± 0.6 | 18.4 ± 0.5 |  |
| C=C1CC[SiH2]C1=C | 60.2 ± 0.5 | -20.5 ± 0.5 |  |
| C=C1[SiH2]C(C)C1=C | 66.0 ± 0.5 | -1.9 ± 0.5 |  |


**BOC(=O)C(C)=O**

| product | barrier (kcal/mol) | reaction energy (kcal/mol) | kind |
|---|---|---|---|
| BOC(=O)C(=C)O | 71.3 ± 0.5 | 2.6 ± 0.5 | [1,3] hydrogen shift |


**CC#CN(Br)CN**

| product | barrier (kcal/mol) | reaction energy (kcal/mol) | kind |
|---|---|---|---|
| CC(Br)=C=NCN | 31.3 ± 2.1 | -30.8 ± 0.5 | [1,3] shift of a group |
| C=N.CC=C=NBr | 33.8 ± 0.5 | 6.9 ± 0.5 |  |
| CC#CNC(N)Br | 51.2 ± 0.5 | -26.6 ± 0.5 |  |


**C=C/N=C(\N=C)C(=C)F**

| product | barrier (kcal/mol) | reaction energy (kcal/mol) | kind |
|---|---|---|---|
| C=C(F)C1=NCCC=N1 | 17.5 ± 0.6 | -23.7 ± 0.6 | ring closure (ring of 6) |
| C=C=N/C(=N\C)C(=C)F | 31.9 ± 0.6 | 5.7 ± 0.6 | [1,5] hydrogen shift |
| C=C(F)[C-]1N=CC[N+]1=C | 32.9 ± 0.7 | 9.8 ± 0.7 | ring closure (ring of 5) |


**C=CC1=NNC1.CN1CN1N**

| product | barrier (kcal/mol) | reaction energy (kcal/mol) | kind |
|---|---|---|---|
| CN1C(C/C=C2/CNN2)N1N | 51.0 ± 0.8 | -18.1 ± 0.8 | addition |